Loss of acetylene: 6 computed examples (gas phase, no zero-point energy; products apart; closed-shell steps only; from a machine-learned potential, ±0.6 kcal/mol)

(reaction energy, barrier; kcal/mol)
C=CN1C=C1C | C#C.CC1=NC1 | 2.3 | 42.1
C=CC/N=C\C | C#C.C=NCC | 39.0 | 71.0
C=CC/C=C/[C@@H]1C[C@H]1CCl | C#C.C=CC[C@@H]1C[C@H]1CCl | 39.7 | 73.1
C=CN(CC)C(C)=O | C#C.CC/N=C(\C)O | 50.1 | 73.8
C=CN(C)/C(=C/O)PN | C#C.C/N=C(/CO)PN | 37.1 | 76.5
C#C[C@@H](C)C[C@@H](C)CCN | C#C.C=CCC(C)CCN | 29.0 | 108.4